Lowest calculated barriers found (gas phase, electronic energies; reactants and products apart; closed-shell steps only; machine-learned potential)

COC(=O)[C@@H]1O[C@H]1NC(C)=O

| product | barrier (kcal/mol) | reaction energy (kcal/mol) |
|---|---|---|
| COC(=O)C(C=O)OC(C)=N | 39.0 ± 0.8 | -1.0 ± 0.8 |
| COC(=O)C(O)/C=N/C(C)=O | 40.9 ± 0.8 | -5.2 ± 0.8 |
| CO/C([O-])=C\O/C=[NH+]/C(C)=O | 52.7 ± 0.8 | 34.3 ± 0.8 |
| COC(=O)C(O)/C=N\C(C)=O | 57.1 ± 0.8 | -6.0 ± 0.8 |
| C=C(O)N[C@@H]1O[C@H]1C(=O)OC | 67.9 ± 0.8 | 23.7 ± 0.8 |
| CO/C(O)=C1\OC1NC(C)=O | 73.3 ± 0.8 | 36.1 ± 0.8 |
| CO/C(O)=C/C(=O)NC(C)=O | 77.7 ± 2.1 | -23.1 ± 0.8 |

C=C(C)O[C@@H](C)[C@H](C)CC

| product | barrier (kcal/mol) | reaction energy (kcal/mol) |
|---|---|---|
| C=CC(C)CC.CC(C)=O | 49.4 ± 0.4 | 6.4 ± 0.4 |
| C=C(C)O.C=CC(C)CC | 67.7 ± 0.4 | 17.4 ± 0.4 |
| CC[C@@H](C)[C@H](C)CC(C)=O | 71.0 ± 2.0 | -16.0 ± 0.4 |
| C[C@H]1[C@H](C)OC(C)(C)[C@@H]1C | 87.3 ± 0.5 | -19.1 ± 0.4 |

C#CC(=C)OC.CCPF

| product | barrier (kcal/mol) | reaction energy (kcal/mol) |
|---|---|---|
| C=C=C(CP(F)CC)OC | 34.5 ± 2.1 | -30.6 ± 0.7 |

C=CO.FC(F)(F)c1ccc(C2CO2)cc1

| product | barrier (kcal/mol) | reaction energy (kcal/mol) |
|---|---|---|
| O=CC[C@@H]1CC([C@@H]2CO2)=CC=C1C(F)(F)F | 44.9 ± 1.1 | 0.3 ± 1.1 |

COC(=O)[C@@H]1O[C@H]1c1ccc(C)cc1

| product | barrier (kcal/mol) | reaction energy (kcal/mol) |
|---|---|---|
| COC(=O)[C@@H]1O[C@H]1C1=C[C@H]2C[C@H]2C=C1 | 86.9 ± 2.1 | 37.7 ± 0.6 |

C=C1[C@@H](C)C[C@@]1(N)OC

| product | barrier (kcal/mol) | reaction energy (kcal/mol) |
|---|---|---|
| C=C1C(=N)CC1C.CO | 51.6 ± 0.6 | 14.6 ± 0.6 |
| C=C(C(=N)OC)C(C)C | 71.5 ± 0.6 | -19.7 ± 0.6 |